Ring opening: 6 computed examples (gas phase, no zero-point energy; closed-shell steps only; machine-learned potential)

barrier, reaction energy in kcal/mol
Cl[C@@H]1SC[C@]12CC=N2 | C=C/N=C1\CSC1Cl | 38 ± 1 | -5 ± 1
COC1=CCSC(C)O1 | C/C=[O+]/C(=C\C[S-])OC | 78 ± 2 | 75 ± 2
CCNC1(O)C=C(C)C1 | C=C(C)/C=C(\O)NCC | 32 ± 1 | -12 ± 1
CCC1(N=O)CCNS1 | CC/C(CC[NH+]=S)=N/[O-] | 35 ± 2 | 26 ± 2
OCC1C=CC=C=N1 | N#C/C=C\C=C/CO | 12 ± 1 | -43 ± 1
NC1=C2OC=NC1P2 | Nc1cncoc1=P | 15 ± 1 | -64 ± 1